Computed activation energies (electronic energies, gas phase; relative to separate molecules; closed-shell steps only)

Br[C:1]1=[N:2][C@H]2C[C@H]21.CC1=[CH:3][PH:4]1 → CC1=[P:4][C@@H:3]1[N:2]1[C@H]2C[C@H]2[C@H:1]1Br (addition): broken P4-H5; formed C1-H5, N2-C3; activation energy 0.61 ± 0.03 eV

Br[C:1]1=[N:2][C@H]2C[C@H]21.C[C:3]1=C[PH:4]1 → C[C@:3]1([N:2]2[C@H]3C[C@H]3[C@H:1]2Br)C=[P:4]1 (addition): broken P4-H5; formed C1-H5, N2-C3; activation energy 0.62 ± 0.03 eV

COC(=O)C(=[O:1])[CH2:2][C:3](=O)[OH:4] → COC(=O)C([OH:1])=[CH2:2].O=[C:3]=[O:4] (loss of carbon dioxide): broken C2-C3, O4-H5; formed O1-H5; activation energy 1.32 ± 0.02 eV

CO[C:3](C(=O)[CH2:1]C(O)=[O:2])=[O:4] → CO[C:3]1([OH:4])C(=O)[CH:1]=C(O)[O:2]1 (rearrangement): broken C1-H5; formed O2-C3, O4-H5; activation energy 1.95 ± 0.02 eV

COC(=O)C(=[O:1])[CH2:2]C(=O)O → COC(=O)/C([OH:1])=[CH:2]\C(=O)O ([1,3] hydrogen shift): broken C2-H3; formed O1-H3; activation energy 2.83 ± 0.02 eV

COC(=O)C(=O)[CH2:1]C(O)=[O:2] → COC(=O)C(=O)[CH:1]=C(O)[OH:2] ([1,3] hydrogen shift): broken C1-H3; formed O2-H3; activation energy 2.86 ± 0.02 eV

COC(=O)C(=O)[CH2:1][C:2](=O)[OH:3] → COC(=O)C(=O)[CH:1]=[C:2]=O.[OH2:3] (loss of water): broken C1-H4, C2-O3; formed O3-H4; activation energy 3.14 ± 0.02 eV

O=C1N[C:2]1=C=[NH:1].S=C1CP[N:4]=[CH:3]1 → O=C1N[C@:2]1(C#[N:1])[C@H:3]1C(=S)CP[NH:4]1 (addition): broken N1-H5; formed C2-C3, H5-N4; activation energy 0.13 ± 0.04 eV

N=[C:1]=C1NC1=O.S=C1C=[N:2]PC1 → N=[C:1](C1=C([O-])N1)[N+:2]1=CC(=S)CP1 (addition): formed C1-N2; activation energy 0.64 ± 0.04 eV

C1=NP[CH2:4]C1=[S:3].N=[C:1]=[C:2]1NC1=O → N=[CH:1][C:2]1([S:3]C2=CN=[PH]=[CH:4]2)NC1=O (addition): broken C4-H5; formed C1-H5, C2-S3; activation energy 1.07 ± 0.09 eV

CN[C:1](C=C=O)([OH:2])[F:3] → CN[C:1](C=C=O)=[O:2].[FH:3] (loss of hydrogen fluoride): broken C1-F3, O2-H4; formed F3-H4; activation energy 0.96 ± 0.02 eV

C[NH:1][C:2](O)(F)C=[C:3]=O → C[NH:1][C:3](=O)/C=[C:2](/O)F ([1,3] shift of a group): broken N1-C2; formed N1-C3; activation energy 1.37 ± 0.02 eV

C[NH:1][C:2](F)(C=C=O)[OH:3] → C[NH2:1].O=C=C[C:2](F)=[O:3] (loss of methylamine): broken N1-C2, O3-H4; formed N1-H4; activation energy 1.66 ± 0.02 eV

CN[C:1](F)([OH:2])[CH:3]=C=[O:4] → C(#[CH:3])[OH:4].CN[C:1](F)=[O:2] (fragmentation): broken C1-C3, O2-H5; formed O4-H5; activation energy 1.94 ± 0.03 eV

CN[C:1](F)([OH:2])[CH:3]=C=O → CN[C:1](F)=[O:2].O=C=[CH2:3] (loss of ketene): broken C1-C3, O2-H4; formed C3-H4; activation energy 2.23 ± 0.03 eV

CCN(NC)[S:1][CH2:2][OH:3] → CCN(NC)[SH:1].[CH2:2]=[O:3] (loss of formaldehyde): broken S1-C2, O3-H4; formed S1-H4; activation energy 2.49 ± 0.02 eV

CC[N:1](N[CH3:2])[S:3][CH2:4][OH:5] → CC[NH+:1](N[CH3:2])[S-:3].[CH2:4]=[O:5] (loss of formaldehyde): broken C2-H6, S3-C4, O5-H7; formed N1-H6, C2-H7; activation energy 2.84 ± 0.02 eV

C[CH2:1][N:2]([NH:3]C)[S:4]CO → C/[CH:1]=[N:2]\[NH:3]C.OC[SH:4] (fragmentation): broken C1-H5, N2-S4, N3-H6; formed N3-H5, S4-H6; activation energy 3.12 ± 0.03 eV

CC[N:1](SCO)[NH:2][CH3:3] → CC[NH:1]SCO.[NH:2]=[CH2:3] (fragmentation): broken N1-N2, C3-H4; formed N1-H4; activation energy 3.12 ± 0.02 eV

CC1=[C:1]([OH:2])[NH:3]C(=C=O)C1 → CC(CC(=C=O)[NH2:3])=[C:1]=[O:2] (rearrangement): broken C1-N3, O2-H4; formed N3-H4; activation energy 2.04 ± 0.03 eV

C[C:1]1=C(O)[NH:2][C:3](=C=O)C1 → C[C:1]1(C(O)=[NH:2])C[C:3]1=C=O ([1,3] shift of a group): broken N2-C3; formed C1-C3; activation energy 2.62 ± 0.09 eV

CC1=C(O)NC(=[C:1]=O)[CH2:2]1 → Cc1c(O)[nH]c([CH:1]=O)[cH:2]1 ([1,3] hydrogen shift): broken C2-H3; formed C1-H3; activation energy 2.69 ± 0.03 eV

CC1=C(O)[NH:1][C:2](=[C:3]=O)C1 → CC1=C(O)[N:1]=[CH:2]C1.[O+]#[C-:3] (loss of carbon monoxide): broken N1-H4, C2-C3; formed C2-H4; activation energy 2.72 ± 0.03 eV

CC1=C([OH:1])[NH:2]C(=C=O)C1 → CC1=C([OH2+:1])[N-:2]C(=C=O)C1 ([1,3] hydrogen shift): broken N2-H3; formed O1-H3; activation energy 3.38 ± 0.03 eV